Calculated reactions (gas phase, electronic energies; closed-shell steps only; ±0.7 kcal/mol)

reaction, barrier (kcal/mol)
O=P([O-])(O)OCc1ccc(Cl)cc1 >> C=C1C=CC(Cl)=CC1OP(=O)([O-])O  61.0
O=P([O-])(O)OCc1ccc(Cl)cc1 >> C=C(Cl)/C=C\C1=COP(=O)([O-])OC1  99.7
O=P([O-])(O)OCc1ccc(Cl)cc1 >> O=P1(O)O\C=C/C(Cl)=C\C=[C-]\CO1  118.7
C=C[C@@H]1C[C@@]1(C)N(O)C=C >> C=C[C@@H]1C[C@@]1(C)/[N+]([O-])=C/C  29.8
C=C[C@@H]1C[C@@]1(C)N(O)C=C >> C=CN(O)C(=C)C/C=C/C  51.1
C=C[C@@H]1C[C@@]1(C)N(O)C=C >> C/C=N/O.C=CC1=C(C)C1  62.7
C=C[C@@H]1C[C@@]1(C)N(O)C=C >> C=CC1CC1=C.C=C[N-][OH2+]  83.1